Isomers by computed energy, kcal/mol (gas phase, electronic energies; best shapes found)

C=C=C=C(C)/C=C\C#N  0
C=CC1=C(C)C=C=C=N1  22 ± 2
C=CC1=N[C]C=CC1=C  22 ± 2
C=C=c1[nH+][c-]ccc1=C  29 ± 2
C=C=C1N=C=CC=C1C  33 ± 2

---

C=C[C@@]1(C)BO[C@@H](F)CC1=O  0
C=C[C@H]1BO[C@@H](F)CC(=O)C1  4 ± 1
F[C@H]1C=C2C[C@H](BO1)CCO2  16 ± 1
C=C1CC(F)OB/C=C/CO1  35 ± 1

---

C=C(F)CCC=O  0
FC1=CCCOC1  2 ± 1
C=C/C=C(/F)CO  11 ± 1

---

CC#CC1(F)NPC/C1=C\C  0
C/C=C1\CPN2/C(=C/C)C12F  9 ± 1
CC#CC(F)(N=P)/C(C)=C/C  27 ± 1
CC#C[PH+]1CC([CH-]C)=C(F)N1  65 ± 1

---

O=C(O)CCSCl  0
O=C(O)CSCCl  2 ± 1
OC(O)=CSCCl  20 ± 1

---

C[C@]12CN=C[C@H](CO1)N2  0
CC1=NC(CO)C=NC1  1 ± 1
C=C1CN=CC(CO)N1  11 ± 1
CC1=N[C@H]2CO[C@H]2NC1  13 ± 1
CC12CN1CC(CO)=N2  15 ± 1
C[C@H]1C=N[C@@H]2[C@H](CO)N12  23 ± 1

---

CC(=O)OBNCl  0
CC(=O)[BH-]1O[NH+]1Cl  86 ± 1
C=C(O)[BH-]1O[NH+]1Cl  92 ± 1
CC(=O)[BH-]1[OH+]N1Cl  93 ± 1

---

C[C@H]1CCN=C1[C@H](C)O  0
C[C@H]1CC=N[C@H]1[C@H](C)O  4 ± 1
C=C1CCN[C@H]1[C@H](C)O  12 ± 1
C=N[C@@H]1[C@H](C)CO[C@H]1C  17 ± 1
C=N[C@H](C(=C)C)[C@H](C)O  24 ± 1

---

CC1(CO)CNC(=O)C1  0
CC1(CO)C=C(O)NC1  25 ± 1
CC1(CO)C=C([O-])[NH2+]C1  37 ± 1
C=N/C(O)=C\C(C)CO  41 ± 1
CC1(CO)C=C([OH2+])[N-]C1  101 ± 1

---

C[SiH2][SiH]1NC(=N)C(S)=C1Br  0
C[SiH2][SiH]1NC(=[NH2+])C([S-])=C1Br  1 ± 1
C[SiH2][SiH]1N=C(N)C(S)=C1Br  3 ± 1
C[SiH2]n1[siH]c(Br)c(S)c1N  7 ± 1
C[SiH-][SiH]1NC(=[NH2+])C(S)=C1Br  38 ± 1